Lowest calculated barriers found (gas phase, electronic energies; products apart; closed-shell steps only; machine-learned potential)

reaction, barrier, reaction energy (kJ/mol)
CC#CCC(=S)N(C)C >> Cc1ccc(N(C)C)s1  228 ± 3  -129 ± 3
CC#CCC(=S)N(C)C >> CC1=C=CC(N(C)C)S1  266 ± 3  162 ± 9
CC#CCC(=S)N(C)C >> CC#C/C=C(/[S-])[NH+](C)C  285 ± 3  85 ± 3
FCCC(=S)CCl >> C=CC(=S)CCl.F  244 ± 2  47 ± 2
FCCC(=S)CCl >> FC/C=C(/S)CCl  253 ± 2  17 ± 2
FCCC(=S)CCl >> C=C.FC(=S)CCl  282 ± 2  100 ± 2
FCCC(=S)CCl >> F[C@H]1C[C@@H](CCl)S1  287 ± 2  -15 ± 2
FCCC(=S)CCl >> CC(F)C(=S)CCl  370 ± 2  -5 ± 2
CC(C)CC(=S)c1ccc(N)cc1 >> CC(C)CC(=S)C1=CCC(=N)C=C1  338 ± 4  121 ± 4
N#CC(=S)CC1CC1 >> C=CCCC(=S)C#N  245 ± 2  -24 ± 2
N#CC(=S)CC1CC1 >> C1=CC1.C=C(S)C#N  273 ± 2  222 ± 2
N#CC(=S)CC1CC1 >> C=C(C)CC(=S)C#N  299 ± 9  -34 ± 2
N#CC(=S)CC1CC1 >> CC/C=C/C(=S)C#N  303 ± 2  -53 ± 2
N#CC(=S)CC1CC1 >> N=C=C1C[C@H]2C[C@H]2S1  391 ± 2  33 ± 2
N#CC(=S)CC1CC1 >> N=C1C(=S)C[C@H]2C[C@@H]12  398 ± 3  -35 ± 2